Computed reactant, transition state and product (electronic energies, gas phase; machine-learned potential, ±0.6 kcal/mol)

COCOC(C)CN → C=CCN.COCO

21
reactant, positions in Å
C -3.169 -0.324 0.766
O -1.842 -0.712 0.492
C -1.306 0.050 -0.565
O -0.016 -0.351 -0.832
C 0.929 -0.048 0.204
C 1.215 -1.289 1.024
C 2.167 0.480 -0.485
N 1.847 1.699 -1.220
H -3.519 -0.932 1.593
H -3.816 -0.492 -0.101
H -3.227 0.732 1.047
H -1.341 1.115 -0.291
H -1.887 -0.116 -1.478
H 0.510 0.743 0.832
H 1.943 -1.068 1.807
H 0.301 -1.656 1.482
H 1.620 -2.070 0.382
H 2.571 -0.324 -1.115
H 2.915 0.713 0.274
H 1.198 1.467 -1.962
H 2.677 2.069 -1.664

21
transition state, 66 kcal/mol above the reactant
C -3.182 -0.232 0.301
O -1.801 -0.497 0.279
C -1.228 -0.130 -0.974
O 0.106 -0.410 -0.960
C 1.173 -0.082 0.795
C 1.238 -1.469 0.993
C 2.278 0.690 0.174
N 1.773 1.867 -0.509
H -3.567 -0.574 1.257
H -3.702 -0.764 -0.502
H -3.386 0.838 0.196
H -1.405 0.945 -1.133
H -1.741 -0.693 -1.768
H 0.367 0.491 1.234
H 2.179 -1.966 0.791
H 0.595 -1.908 1.741
H 0.547 -1.396 -0.109
H 2.869 0.010 -0.449
H 2.920 1.010 1.002
H 1.205 1.547 -1.285
H 2.536 2.414 -0.882

21
product, +15 kcal/mol relative to the reactant
C -3.264 0.528 -0.438
O -1.857 0.466 -0.377
C -1.316 -0.049 -1.566
O 0.062 -0.116 -1.444
C 1.427 -0.667 1.455
C 1.357 -1.927 1.022
C 2.428 0.338 0.978
N 1.757 1.596 0.662
H -3.609 0.921 0.514
H -3.701 -0.462 -0.599
H -3.598 1.193 -1.240
H -1.532 0.616 -2.407
H -1.757 -1.037 -1.764
H 0.721 -0.306 2.194
H 2.047 -2.303 0.276
H 0.623 -2.617 1.415
H 0.266 -0.701 -0.703
H 2.999 -0.093 0.147
H 3.134 0.535 1.787
H 1.148 1.468 -0.137
H 2.437 2.302 0.415

Changing bonds at start, saddle and product (Å; atoms numbered as listed): O4–C5 1.43, 2.08, 3.25; C6–H17 1.09, 1.30, 2.38; O4–H17 2.67, 1.38, 0.97


NC1(C(Br)=C=S)N[SiH2]1 → NC1=C(Br)C(=S)N[SiH2]1 ([1,3] shift of a group)

13
reactant, positions in Å
N 0.856 0.368 -1.462
C 0.242 0.045 -0.214
C 0.153 1.221 0.690
Br 1.753 2.108 1.170
C -0.957 1.669 1.236
S -2.255 2.191 1.912
N -1.045 -0.748 -0.174
Si 0.269 -1.678 0.439
H 0.271 0.981 -2.016
H 1.106 -0.445 -2.006
H -1.484 -0.877 -1.074
H 0.225 -2.040 1.859
H 0.910 -2.696 -0.409

13
transition state, 13 kcal/mol above the reactant
N 1.062 0.259 -1.558
C 0.505 0.046 -0.304
C 0.261 1.199 0.584
Br 1.555 2.401 1.191
C -1.017 1.114 1.014
S -2.254 1.584 1.905
N -1.037 -0.427 -0.056
Si 0.165 -1.558 0.518
H 0.679 1.042 -2.067
H 1.224 -0.552 -2.131
H -1.643 -0.483 -0.866
H 0.256 -1.717 1.971
H 0.287 -2.809 -0.250

13
product, -72 kcal/mol relative to the reactant
N 2.059 0.219 -0.704
C 0.775 0.096 -0.276
C -0.002 1.113 0.178
Br 0.619 2.880 0.191
C -1.348 0.784 0.658
S -2.446 1.848 1.239
N -1.577 -0.572 0.549
Si -0.241 -1.459 -0.095
H 2.409 1.149 -0.867
H 2.473 -0.516 -1.245
H -2.482 -0.873 0.866
H 0.334 -2.443 0.838
H -0.529 -2.127 -1.377

Bond lengths, start to saddle to product (Å; atoms in order): C2–N7 1.51, 1.63, 2.58; C5–N7 2.80, 1.88, 1.38


C#C[C@H](O)[C@@](C)(O)Cl → C#CC(O)C(C)=O.Cl (loss of hydrogen chloride)

15
reactant, positions in Å
C 0.038 -0.767 -2.853
C 0.390 -0.518 -1.727
C 0.764 -0.187 -0.344
O 1.489 -1.207 0.287
C -0.485 0.238 0.458
C -0.129 0.795 1.811
O -1.225 1.176 -0.226
Cl -1.481 -1.283 0.708
H -0.249 -1.002 -3.848
H 1.419 0.686 -0.359
H 0.905 -1.972 0.350
H 0.477 0.084 2.364
H 0.430 1.719 1.668
H -1.038 1.012 2.366
H -1.366 0.853 -1.125

15
transition state, 34 kcal/mol above the reactant
C 0.131 -0.530 -2.888
C 0.421 -0.405 -1.726
C 0.793 -0.172 -0.328
O 1.293 -1.270 0.363
C -0.329 0.501 0.455
C 0.002 1.108 1.754
O -1.476 0.712 -0.023
Cl -1.531 -2.052 0.194
H -0.131 -0.684 -3.905
H 1.588 0.586 -0.316
H 0.526 -1.888 0.410
H 0.625 0.405 2.306
H 0.599 2.005 1.574
H -0.897 1.361 2.304
H -1.677 -0.050 -0.648

15
product, +8 kcal/mol relative to the reactant
C 0.216 -0.249 -2.813
C 0.496 -0.189 -1.644
C 0.826 -0.119 -0.222
O 1.063 -1.384 0.369
C -0.294 0.560 0.587
C 0.146 1.477 1.682
O -1.458 0.290 0.381
Cl -1.974 -2.658 -0.500
H -0.025 -0.309 -3.847
H 1.753 0.441 -0.093
H 0.324 -1.961 0.141
H 0.877 0.962 2.305
H 0.647 2.345 1.247
H -0.702 1.797 2.277
H -1.960 -1.372 -0.342

Changing bonds at start, saddle and product (Å; atoms numbered as listed): C5–Cl8 1.84, 2.83, 3.79; O7–H15 0.97, 1.01, 1.88; Cl8–H15 2.82, 2.18, 1.30